Calculated reaction energies (electronic energies, gas phase; relative to separate molecules; products apart, ions in contact)

reactant: C[C@H](F)[C@@H](Br)[OH:1].O[C:4]([CH:3]=[O:2])([OH:5])[OH:6]
product: C[C@H](F)[C@@H](Br)[O:1][C@H:3]([OH:2])[C:4](O)=[O:6].[OH2:5]
bonds: broken O1-H7, C4-O5, O6-H8; formed O1-C3, H7-O5, O2-H8
reaction energy: -13 ± 1 kcal/mol

reactant: BCC(C)C[OH:1].O=C1C[c:2]2c[c-][n+]1o2
product: BCC(C)C[O-:1].O=C1C[CH:2]2C=C=[N+]1O2
bonds: broken O1-H3; formed H3-C2
reaction energy: +4 ± 2 kcal/mol

reactant: CCC(N)=[C:1]=C[CH:2](C)[CH2:3][OH:4]
product: CC/C(N)=[CH:1]/C=[CH:2]/C.[CH2:3]=[O:4]
bonds: broken C2-C3, O4-H5; formed C1-H5
reaction energy: +2 ± 1 kcal/mol

reactant: CC[C:1](=C=C[CH:3](C)CO)[NH2:2]
product: CC[C:1]#C/C=[C:3](/C)CO.[NH3:2]
bonds: broken C1-N2, C3-H4; formed N2-H4
reaction energy: +14 ± 1 kcal/mol

reactant: CCC(N)=[C:1]=[CH:2]C(C)C[OH:3]
product: CC/C(N)=[C:1]1/[CH2:2]C(C)C[O:3]1
bonds: broken O3-H4; formed C1-O3, C2-H4
reaction energy: -23 ± 1 kcal/mol

reactant: CC(C=C=C([CH2:1]C)[NH2:2])CO
product: CC(/C=[C-]/C(=[CH:1]/C)[NH3+:2])CO
bonds: broken C1-H3; formed N2-H3
reaction energy: +57 ± 1 kcal/mol

reactant: CCC(N)=C=C[CH:1](C)[CH2:2][OH:3]
product: CCC(N)=C=C[CH2:1]C.[CH2:2]=[O:3]
bonds: broken C1-C2, O3-H4; formed C1-H4
reaction energy: +21 ± 1 kcal/mol

reactant: CC[C:1](N)=[C:2]=CC(CO)[CH3:3]
product: CC[C@@:1]1(N)[CH:2]=C[C@@H](CO)[CH2:3]1
bonds: broken C3-H4; formed C1-C3, C2-H4
reaction energy: -24 ± 1 kcal/mol